Computed reactions and their energies (gas phase, no zero-point energy; reactants and products apart; closed-shell steps only; ±0.6 kcal/mol)

reaction, reaction energy (kcal/mol)
BCOC(C)/C(C)=C/C >> B=C.C/C=C(\C)C(C)O  26
CCNS[C@]1(C)O[C@@H]1OS >> CCNSC(C)C(=O)OS  -35
C=C(C#N)C1=C(C)N1 >> CC1=NC/1=C(\C)C#N  -27
C=C(C#N)C1=C(C)N1 >> C=C1N/C1=C(/C)C#N  -16
CC[SiH](C)S.FC1=C2CN2S1 >> CC[Si@](C)(S)[C@]1(C(F)=S)CN1  -93
C=C(Br)/N=C(\C)C(=C)C >> C=C(C)C1(C)CC(Br)=N1  4
C=C(Br)/N=C(\C)C(=C)C >> C=C(C)C(=C)/N=C(\C)Br  -2
C=C(Br)/N=C(\C)C(=C)C >> Br.C=C=NC(=C)C(=C)C  28
C=C(Br)/N=C(\C)C(=C)C >> Br.C#C/N=C(\C)C(=C)C  33
C=C(Br)/N=C(\C)C(=C)C >> CC1=C(C)N=C(Br)CC1  -22
COC1C=N/C(=C\Br)C1 >> COC1=CN=C(CBr)C1  -9
C=C=NC1=C(CCS)OC1 >> C=C=NC(=C)C(=O)CCS  -26
C=C=NC1=C(CCS)OC1 >> C=C=N[C@H]1CO[C@@]12CCS2  -7
C=C=NC1=C(CCS)OC1 >> C=C1N=C2CO[C@H]2C[C@@H]1S  -24
C=C=NC1=C(CCS)OC1 >> C=C=NC(=C=CCS)CO  4
B/C=C(/C)C=C.O=C1OCC1=S >> C=C/C(C)=C\BOCC(=S)C=O  -52
B/C=C(/C)C=C.O=C1OCC1=S >> B/C=C(/C)CCSC1=COC1=O  -11
B/C=C(/C)C=C.O=C1OCC1=S >> B[C@H](C(=C)C=C)[C@@]1(O)OCC1=S  3
CC/C(Cl)=N/C.N=C(N)CF >> CCC(Cl)(NC)NC(=N)CF  -13
CC/C(Cl)=N/C.N=C(N)CF >> C=NC(Cl)(CC)C(N)(N)CF  -6
CC/C(Cl)=N/C.N=C(N)CF >> CCC(Cl)N(C)NC(=N)CF  11
S=C1SC12CS2 >> S=C1CSC1=S  -17
S=C1SC12CS2 >> S=C=C1SCS1  1
CC1=CN(C)C1=C(C)C >> C/N=C/C(C)=C=C(C)C  -8
C/C(=N\C(N)Cl)NS >> C=C(/N=C\N)NS.Cl  14
C/C(=N\C(N)Cl)NS >> C/C(=N\S)NC(N)Cl  -4